Computed reactions, easiest found (gas phase, electronic energies; products apart; ±1.3 kJ/mol)

reaction, barrier, reaction energy (kJ/mol)
C#CC(O)/C=C/C=O>>C#C[C@@H]1O[C@H]1/C=C\O,221,63
C#CC(O)/C=C/C=O>>C#CC=O.C=C=CO,289,173
C#CC(O)/C=C/C=O>>C#CC=C=CC=O.O,316,85
C#CC(O)/C=C/C=O>>C#C.O=C/C=C/C=O,319,56
C#CC(O)/C=C/C=O>>C=C1OC1/C=C/C=O,323,1
C#CC(O)/C=C/C=O>>C#C.O=C=C/C=C\O,374,87